Calculated reactions, lowest barriers found (gas phase, no zero-point energy; relative to separate molecules; from a machine-learned potential)

**CC(O)(O)N=N.NC#CN=S**
* CC(O)(O)/N=N/C(N)C#[N+][S-], Ea = 3.6 ± 0.8 kcal/mol, ΔE -48.5 ± 0.8 kcal/mol  (addition)
* CC(O)(O)/N=[NH+]/C(N)=C=N[S-], Ea = 11.5 ± 2.1 kcal/mol, ΔE -46.6 ± 2.1 kcal/mol  (addition)